Isomers, calculated energies in kcal/mol (electronic energies, gas phase; best shapes found; machine-learned potential, ±0.6 kcal/mol)

C=C[C@](C)(N)[C@H](C)F < C[C@@H]1C[C@H](F)[C@@]1(C)N < C=[C-][C@](C)([NH3+])[C@H](C)F < C=CC(C)([NH3+])[C-](C)F
0, 1, 67, 71

CC(C)=C1CCC(C)C1=S < C=C(C)C1=C(S)C(C)CC1 < C=C(C)C(=C=S)CCCC
0, 3, 23

CC(N)/C(N)=N/C=O < CC(N)C1=NOCN1 < C=[N+]([O-])C(=N)C(C)N < CC(N)C(=N)N1CO1 < CC(N)[C-](N)[N+]1=CO1
0, 48, 66, 74, 126

S[C@H]1CO[C@@H](Br)N1 < BrSC1COCN1 < OCC(S)/N=C\Br < [S-][C@H]1CO[C@@H](Br)[NH2+]1
0, 7, 9, 29

C=CCC(O)C(C)=O < C[C@H]1OCC=C[C@@H]1O < C[C@H]1OCC[C@@H]2O[C@H]12 < CCOC/C=C\C=O < C=CCOC(C)C=O < C=CC(O)/C=C\CO
0, 5, 15, 17, 19, 24

COC(C)=C=C(C)Cl < COC(Cl)=C=C(C)C < COC(C)(C)C#CCl
0, 5, 14

CC1=C(S)CNC1=O < CC1=C(S)CN=C1O < CC1=C(O)N=CC1S < C=N/C(O)=C(/C)C=S
0, 11, 23, 38

O=COC(S)C(=O)O < O=C1O[C@H](O)O[C@H]1S < O=COC(=O)C(O)S < O=COC(S)=C(O)O < O=COC1SC1(O)O
0, 7, 11, 22, 25

CCSSC(=S)C(N)=O < CCSSC(=S)C(=N)O < CCSSC1(S)NC1=O
0, 14, 44

C/C=C\C(=O)C(C)=N ≈ CC(=N)C1=CCCO1 < C=C(N)C1=CCCO1 < CC1=NC12CCCO2
0, 0, 5, 21